Substituent effects on [R]CC(=N)OCOC(F)(F)F, calculated (gas phase, electronic energies; products apart; closed-shell steps only; lowest routes found; ±0.9 kcal/mol)

R = trifluoromethyl: N=C(CC(F)(F)F)OCOC(F)(F)F → CC(F)(F)F.N#COCOC(F)(F)F

R,barrier relative to R = H / kcal/mol,reaction energy / kcal/mol
2-oxopropyl,-6.3,30.9
difluoromethyl,-1.3,25.4
H,0.0,28.3
trifluoromethyl,0.5,24.6
aminomethyl,1.3,31.3
(R = H: 108.8 kcal/mol)